Lowest calculated barriers found (electronic energies, gas phase; relative to separate molecules; ±0.5 kcal/mol)

reaction, reaction energy, barrier (kcal/mol)
CC(=O)C1C=CCC1.c1ccoc1>>CC(=O)[C@@H]1CC[C@H]2[C@@H]1[C@@H]1C=C[C@H]2O1  -13.2  24.6
CC(=O)C1C=CCC1.c1ccoc1>>C=C(O[C@@H]1C=COC1)[C@@H]1C=CCC1  +13.0  48.7
CC(=O)C1C=CCC1.c1ccoc1>>CC(=O)[C@@H]1CCC=C1[C@H]1C=CCO1  -8.0  55.0
C=C(C)C1C=CCC1.c1ccoc1>>C=C(C)[C@@H]1CC=C[C@@H]1[C@H]1CC=CO1  -7.3  41.8